Calculated reactions (electronic energies, gas phase; closed-shell steps only; machine-learned potential)

reaction, barrier (eV)
CCC(=C=CF)C(C)C>>C=C.CC(C)C#CCF  2.50 ± 0.03
CCC(=C=CF)C(C)C>>C=CC.CCC#CCF  2.54 ± 0.03
CCC(=C=CF)C(C)C>>C#C/C(=C\C)C(C)C.F  2.85 ± 0.03
CCC(=C=CF)C(C)C>>C#C/C(=C/C)C(C)C.F  3.06 ± 0.03
CCC(=C=CF)C(C)C>>C#C[C@@]1(CC)C[C@H]1C.F  3.91 ± 0.09
CCC(=C=CF)C(C)C>>CC(C)C1=CC(F)CC1  4.51 ± 0.03
CCC(=C=CF)C(C)C>>CCC1=C[C@@H](F)C[C@H]1C  4.53 ± 0.03